Loss of hydrogen fluoride, calculated barrier and reaction energy (gas phase, no zero-point energy; products apart; closed-shell steps only)

barrier, reaction energy in kJ/mol
CC(CN)C(=O)C(=O)F | CC1CNC(=O)C1=O.F | 103 ± 3 | -21 ± 3
CCN(C)OC(O)(O)F | CCN(C)OC(=O)O.F | 117 ± 3 | -1 ± 3
NC(N)(F)ON1CCOC1=S | F.N=C(N)ON1CCOC1=S | 124 ± 3 | 52 ± 3
CN1C(=S)C1C(F)=C=C(N)Cl | CN1C(=S)C1C#CC(=N)Cl.F | 126 ± 3 | 25 ± 3
N[C@H]1CO[C@H](F)N1 | F.NC1COC=N1 | 151 ± 2 | 40 ± 2
CC(N)OCOC(C)(C)F | C=C(C)OCOC(C)N.F | 200 ± 3 | 81 ± 3
N=CC(O)F | F.N=CC=O | 206 ± 2 | 50 ± 2
C=C=C(SF)C(F)C=C | C#CC(=S)C(F)C=C.F | 217 ± 3 | -1 ± 3
NC(F)(Cl)CF | F.N/C(Cl)=C\F | 224 ± 2 | 84 ± 2
CCC(F)(P)C(=O)S | CCC(=P)C(=O)S.F | 233 ± 2 | 40 ± 2
CC[C@H]1OC[C@@]1(C)F | C=C1COC1CC.F | 267 ± 2 | 84 ± 2
COCN([C@@H](C)Cl)[C@H](F)NN | COCN([C]NN)C(C)Cl.F | 295 ± 3 | 143 ± 3
CO/N=C(\F)CC#CF | CON=C=CC#CF.F | 308 ± 3 | 124 ± 3
C=C(F)C(CC)OC | C=C=C(CC)OC.F | 334 ± 2 | 99 ± 2
N=CC(O)F | F.N=C=CO | 335 ± 2 | 143 ± 1
O/N=C(\Br)C1(F)CO1 | F.O=N/C(Br)=C1\CO1 | 343 ± 3 | 146 ± 2
C[O+](CCl)[B-](F)(F)F | COC(Cl)B(F)F.F | 354 ± 2 | 186 ± 2
CNC1=NCC(F)=NC1 | CNC1=NC=C=NC1.F | 376 ± 3 | 264 ± 3